Calculated relative energies of isomers, kJ/mol (gas phase, electronic energies; best shapes found; ±3 kJ/mol)

C=C/C=C\c1ccc(Cl)cc1  0
CC1=CC=C2C=CC(Cl)=CC12  44
CC=C=Cc1ccc(Cl)cc1  46
C/C=C1/[C@@H]2C(Cl)=CC=C3[C@@H]2[C@H]31  355

---

CB1SC(N)=CSC1NO  0
CB1S[C@H](N)CS[C@H]1N=O  29
CB(S)C(N=O)SCC=N  91
CSC(N=O)B(C)SC=N  103

---

CC1=N/C(=N/O)NNC1  0
CC(C=N)NC(=N)N=O  6
CC1CNNC(N=O)=N1  74
CC1=N/C(=N/[O-])N[NH2+]C1  211

---

C=CC(=C)[Si](C)(C)C  0
C=C=CC[Si](C)(C)C  53
C#CC[Si](C)(C)CC  60
C=C(C)C1C[Si]1(C)C  72
C[Si](C)(C)CC1=CC1  126

---

CCC1=C(CSS)C1F  0
CCC1=CC1(F)CSS  5
CCC1C(F)C12CS2=S  26

---

CS/C=C\C(=O)CC=O  0
CS(=O)CC#C/C=C\O  160
CS(=O)CC=C=CC=O  161
CS(=O)CC=C=C=CO  235
C[S+](O)/C=C/[C-]=C\C=O  259
[CH2-][S+](O)CC=C=CC=O  280
C[S+]1C=C[C-]=CC(O)O1  332